Isomers by computed energy, kcal/mol (electronic energies, gas phase; best shapes found; machine-learned potential, ±0.5 kcal/mol)

isomer,energy
CC1NOCN=C1CN,0.0
CC1=C(CN)NCON1,2.7
NC[C@]12C[C@H]1NOCN2,16.8
C=N[C@@]1(CN)C[C@H]1NO,28.0

isomer,energy
C=CC(CC)[C+](C)C,0.0
C=CC(C)C[C+](C)C,4.4
[CH2+]/C=C/CC(C)(C)C,4.8
[CH2+]/C=C/CCC(C)C,6.8